[1,3] hydrogen shift: 10 computed examples (gas phase, no zero-point energy; closed-shell steps only; machine-learned potential)

(barrier, reaction energy; kJ/mol)
C=C=C(F)NN>>C=C/C(F)=N/N  187 ± 2  -143 ± 2
NNC1=NCCO1>>N/N=C1/NCCO1  245 ± 2  14 ± 2
ONC(=S)Cl>>O/N=C(/S)Cl  160 ± 1  17 ± 1
CC(=O)[C@@H]1N[C@H]1[N+](=O)[O-]>>CC(=O)C1N/C1=[N+](\[O-])O  269 ± 3  133 ± 3
CNC1=COC=C(N)OC1=O>>CNC1=COCC(=N)OC1=O  250 ± 3  -38 ± 3
NC(CBr)N=O>>N/C(CBr)=N/O  255 ± 2  -91 ± 2
CCS/N=C/N/C=N/C>>CCSN/C=N/C=N/C  198 ± 3  11 ± 3
CC(C)[C@@H]1N[C@H]1S(C)(=O)=O>>C=S(=O)(O)C1NC1C(C)C  272 ± 3  204 ± 3
CC#C/C(O)=C/CC>>CC#CC(=O)CCC  266 ± 1  -35 ± 1
CCCC=C=C(N)CC>>CCC/C=C/C(=N)CC  208 ± 3  -82 ± 3